Easiest reactions found, calculated (gas phase, electronic energies; products apart; machine-learned potential)

C#COC(=O)C(C)(N)S

| product | barrier (kcal/mol) | reaction energy (kcal/mol) |
|---|---|---|
| C#COC(=O)C(C)([NH3+])[S-] | 29.5 ± 0.6 | +18.8 ± 0.6 |
| C#CO[C@]1(O)S[C@]1(C)N | 41.9 ± 0.6 | +16.0 ± 0.6 |
| CC1(N)SC[C]OC1=O | 44.4 ± 2.1 | +10.7 ± 0.6 |
| C#COC(=O)C(=C)N.S | 49.8 ± 0.6 | +16.0 ± 0.6 |


NC(=O)SCC(O)(C=O)C=S

| product | barrier (kcal/mol) | reaction energy (kcal/mol) |
|---|---|---|
| O=C[NH2+]C(=O)SC/C(O)=C/[S-] | 41.5 ± 0.8 | +40.4 ± 0.8 |
| N[C@]1(O)O[C@](C=O)(C=S)CS1 | 41.9 ± 0.8 | +13.0 ± 0.8 |
| N=C=O.O=CC(O)(C=S)CS | 53.4 ± 0.8 | +18.6 ± 0.8 |
| N=C(O)SCC(O)(C=O)C=S | 53.6 ± 0.8 | +15.2 ± 0.8 |